[1,4] shift of a group, calculated barrier and reaction energy (gas phase, no zero-point energy; from a machine-learned potential)

barrier, reaction energy in kcal/mol
CNS/C(=C1\NO1)C(N)P>>CN[S+]1NC([O-])=C1C(N)P  13.5 ± 2.1  -37.8 ± 0.7
N/N=C1\CO1>>[O-]C1=N[NH2+]C1  23.6 ± 0.4  -14.3 ± 0.4
BC1=CC(C)(Cl)S1>>C/C(Cl)=C\C1=[S+][BH2-]1  25.0 ± 0.5  -7.3 ± 0.5
CC(=C=O)S[N+]1(C)[BH2-]O1>>CC1=[S+]N(C)[BH2-]OC1=O  27.2 ± 0.6  -51.5 ± 0.6
BC1=CC(C)(Cl)S1>>C/C(Cl)=C/C1=[S+][BH2-]1  33.0 ± 0.5  -7.8 ± 0.5
C=C([O-])C1CO1>>O=C1CCC1[O-]  45.4 ± 0.5  -6.7 ± 0.2